Calculated relative energies of isomers, kJ/mol (gas phase, no zero-point energy; best shapes found; from a machine-learned potential)

isomer,energy
C=C(C#N)/C=C/CCl,0
C=C(C#N)/C=C\CCl,15 ± 2
N#CC1=CC(CCl)C1,38 ± 2
N=C=C1C[C@H]2[C@H](Cl)[C@@H]12,194 ± 2

---

isomer,energy
C=C(CC)C(=O)C=N,0
CCC1=C(C=N)OC1,94 ± 2
C/C=C1/CO/C1=C/N,109 ± 2
CC[C@H]1CO[C@@]12C=N2,167 ± 2

---

isomer,energy
CB1CC(N)=NC(C)C1,0
CB1CC(=N)NC(C)C1,3 ± 3
CB(CC#N)CC(C)N,26 ± 3
C/C=C/B(C)CC(=N)N,54 ± 3
C=CCB(C)CC(=N)N,77 ± 3
CB(C)CC(C)N=C=N,83 ± 3
C[B-]1=CC(C)[NH2+]C(=N)C1,169 ± 3

---

isomer,energy
C=C(/C=C/C(C)C)B(O)O,0
C=C(/C=C\C(C)C)B(O)O,13 ± 3
CC(C)C1C=C(B(O)O)C1,37 ± 3

---

isomer,energy
C=CC(=C)SC,0
CSC1=CCC1,32 ± 2
C[S+]1[C-]=CCC1,189 ± 2

---

isomer,energy
C=C(/C=C\C(C)=O)P(C)C,0
CC(=O)C1C=C(P(C)C)C1,17 ± 3
C=C(O)C1C=C(P(C)C)C1,63 ± 3
C[C@H]1O[C@@H]2C(P(C)C)=C[C@H]12,119 ± 3
CP(C)C1=C[C@H]2[C@@H]1[C@@]2(C)O,137 ± 3

---

isomer,energy
C=C([SiH3])/C=C/Cc1ccccc1,0
[SiH3]C1=CC(Cc2ccccc2)C1,39 ± 4
[SiH3][C@]12C[C@@H]3CC4=C[C@H](C=C[C@H]41)[C@@H]32,268 ± 4

---

isomer,energy
CCOC(C)(O)C1=NC1,0
CCO/C(C)=C/CN=O,84 ± 3
CCO/C(C)=C1\CN1O,160 ± 3

---

isomer,energy
CC1(C)SC1C1SS1,0
C=C(C)C(S)C1SS1,25 ± 2
C=C(C)C(S)C(=S)S,34 ± 2

---

isomer,energy
C=C/C=C/Cc1ccccc1,0
C1=CC(Cc2ccccc2)C1,48 ± 2
C1=C[C@H]2C(=CC1)C[C@@H]1C=C[C@@H]12,133 ± 2
C1=CC[C@]2(C=C1)C[C@@H]1C=C[C@@H]12,213 ± 2